Calculated barriers (gas phase, electronic energies; relative to separate molecules; closed-shell steps only)

# C[C@@]12C[C@@](F)(SS1)[C@@H](Cl)O2

| product | barrier (eV) | kind |
|---|---|---|
| C[C-]1CC2(F)S[S+]1OC2Cl | 2.02 ± 0.03 | [1,2] shift of a group |
| CC1=C[C@@](F)(SS)[C@@H](Cl)O1 | 2.17 ± 0.09 |  |
| C=C1C[C@](F)([C@H](O)Cl)SS1 | 2.40 ± 0.03 |  |
| C[C@]12C[C@@H](F)[C@](Cl)(O1)SS2 | 3.53 ± 0.03 |  |

# CCO/C(C)=C/C(O)NC

| product | barrier (eV) | kind |
|---|---|---|
| CCO/C(C)=C/C=O.CN | 1.81 ± 0.03 | loss of methylamine |
| C=C(/C=C/O)OCC.CN | 2.16 ± 0.03 | loss of methylamine |
| CCO[C@@H](C)[C@H]1O[C@@H]1NC | 3.52 ± 0.03 |  |
| CN[C@@H](O)C[C@]1(C)CCO1 | 4.23 ± 0.03 |  |

# FC#CC=C=S.N=C(C=O)CCl

| product | barrier (eV) | kind |
|---|---|---|
| NC(C=O)(CCl)SC#CC#CF | 0.77 ± 0.04 | addition |

# C=C(N)N(CC)CBr

| product | barrier (eV) | kind |
|---|---|---|
| C/C(N)=N/CBr.C=C | 2.25 ± 0.02 | loss of ethylene |
| C=C([NH-])[NH+](CC)CBr | 2.37 ± 0.02 | [1,3] hydrogen shift |
| CCN(CBr)C(C)=N | 2.40 ± 0.02 | [1,3] hydrogen shift |
| C/C(N)=N\CBr.C=C | 2.46 ± 0.02 | loss of ethylene |
| [CH-]=C([NH3+])N(CC)CBr | 3.40 ± 0.03 | [1,3] hydrogen shift |
| [CH-]=C(N)[NH+](CC)CBr | 3.45 ± 0.03 | [1,3] hydrogen shift |
| C=C(N)N(C)CCBr | 3.75 ± 0.03 |  |

# CSC1(C)CCOC1=O

| product | barrier (eV) | kind |
|---|---|---|
| C=S.CC1=C(O)OCC1 | 2.42 ± 0.03 |  |
| CC1=CCOC1=O.CS | 2.98 ± 0.09 | loss of methanethiol |
| CSC(C)(C=O)CC=O | 3.68 ± 0.03 |  |
| C=CC(C)(SC)C(=O)O | 3.80 ± 0.03 |  |

# FC(Cl)(Br)C1CC1

| product | barrier (eV) | kind |
|---|---|---|
| F[C-]([Cl+]Br)C1CC1 | 2.37 ± 0.02 | [1,2] shift of a group |
| F[C@@]1(Cl)CC[C@H]1Br | 2.52 ± 0.02 |  |
| Br.FC(Cl)=C1CC1 | 2.58 ± 0.02 | loss of hydrogen bromide |
| F/C(Br)=C/CCCl | 2.80 ± 0.02 |  |
| Cl.FC(Br)=C1CC1 | 2.83 ± 0.02 | loss of hydrogen chloride |
| ClC(Br)=C1CC1.F | 3.28 ± 0.02 | loss of hydrogen fluoride |
| C=C(C)C(F)(Cl)Br | 3.35 ± 0.09 |  |
| F[C@@]1(Br)C[C@H]1CCl | 3.64 ± 0.03 |  |

# C#CN/C(=C/O)C(=O)F

| product | barrier (eV) | kind |
|---|---|---|
| C#CN/C(C=O)=C(/O)F | 0.55 ± 0.03 | [1,5] hydrogen shift |
| C=C1NC1(C=O)C(=O)F | 2.67 ± 0.03 |  |
| C=C=N/C(=C/O)C(=O)F | 3.27 ± 0.03 |  |
| N=C=COC(F)=C=CO | 3.33 ± 0.03 | [3,3] sigmatropic shift |
| O/C=C1/N=C=CC1(O)F | 3.49 ± 0.03 |  |

# OCC(C=C=NO)CF

| product | barrier (eV) | kind |
|---|---|---|
| C=O.O/N=C/C=C/CF | 1.94 ± 0.03 | loss of formaldehyde |
| ONC1=CC(CF)CO1 | 2.48 ± 0.03 |  |
| O/N=C1/CC(CF)CO1 | 2.62 ± 0.03 |  |
| C=O.ON=C=CCCF | 4.12 ± 0.03 | loss of formaldehyde |

# C/C=C\C(N)=O.O=C1[C@@H]2C[C@]12F

| product | barrier (eV) | kind |
|---|---|---|
| C/C=C\C(=N)O[C@]1(O)[C@@H]2C[C@@]21F | 0.69 ± 0.04 | addition |
| C[C@H]1C=C(N)O[C@]2(O1)[C@@H]1C[C@@]12F | 1.32 ± 0.04 | [4+2] cycloaddition |
| C=C[C@@H](C(N)=O)[C@]1(O)[C@@H]2C[C@@]21F | 1.43 ± 0.04 | addition |

# CC(C)C(C)(F)CCl

| product | barrier (eV) | kind |
|---|---|---|
| CC(C)C(C)(Cl)CF | 2.44 ± 0.02 |  |
| C/C(=C/Cl)C(C)C.F | 2.54 ± 0.02 | loss of hydrogen fluoride |
| C=C(CCl)C(C)C.F | 2.59 ± 0.02 | loss of hydrogen fluoride |
| C/C(=C\Cl)C(C)C.F | 2.61 ± 0.02 | loss of hydrogen fluoride |
| CC(C)=C(C)CCl.F | 2.72 ± 0.02 | loss of hydrogen fluoride |
| CCC(F)(Cl)C(C)C | 3.14 ± 0.03 |  |
| CC(F)C(C)(C)CCl | 5.58 ± 0.03 |  |

# C=C(F)C(C#CC)CN

| product | barrier (eV) | kind |
|---|---|---|
| C=N.CC#C/C=C(\C)F | 2.02 ± 0.03 |  |
| C=C(F)C=C=CC.C=N | 2.17 ± 0.03 |  |
| C=C(F)C(=C)C#CC.N | 2.41 ± 0.03 | loss of ammonia |
| CC#C[C@@H]1CN[C@@]1(C)F | 3.13 ± 0.03 |  |
| C=C=C(C#CC)CN.F | 3.26 ± 0.03 | loss of hydrogen fluoride |
| C#CC(C#CC)CN.F | 3.38 ± 0.03 | loss of hydrogen fluoride |
| C=C(F)C1C=C(C)NC1 | 3.64 ± 0.03 |  |
| CC1=CC(CN)C(F)=C1 | 3.76 ± 0.03 |  |
| C#CF.CC=C=CCN | 3.96 ± 0.03 |  |

# NC/C(S)=C/F

| product | barrier (eV) | kind |
|---|---|---|
| F.NCC=C=S | 2.71 ± 0.02 | loss of hydrogen fluoride |
| F.NCC1=CS1 | 2.72 ± 0.09 | loss of hydrogen fluoride |
| N[C@@H]1[C@@H](F)[C@@H]1S | 3.22 ± 0.02 |  |
| FCC1(S)CN1 | 3.34 ± 0.02 |  |
| NC=C=CF.S | 4.02 ± 0.02 | loss of hydrogen sulfide |